Loss of methane, calculated (electronic energies, gas phase; products apart, ions in contact; closed-shell steps only; from a machine-learned potential)

barrier, reaction energy in kJ/mol
CC[C@](C)(P)[C@@](C)(O)OC | C.CCC(C)(P)C(=O)OC | 334 ± 3 | -26 ± 3
C/N=C\C(C)=O | C.C=NC=C=O | 342 ± 2 | +99 ± 2
COC/C([SiH3])=N/C(C)C | C.C/C=N/C(=[SiH2])COC | 347 ± 3 | +147 ± 3
CC(=O)/[NH+]=C(/C)C(C)(C)C | C.CC1=[NH+]C(=O)CC1(C)C | 361 ± 3 | -32 ± 3
C[Si](C)(C)C1C=COC=C1 | C.C[Si](C)=C1C=COC=C1 | 372 ± 3 | +172 ± 3
COCC/N=C/Cl | C.O=CC/N=C/Cl | 376 ± 9 | +6 ± 2
CC(C)(O)C(Cl)=C=CCl | C.CC(=O)C(Cl)=C=CCl | 378 ± 3 | +42 ± 3
COC(=N)C(C)OC[SiH](C)C | C.C[C@H]1O[C@@H]([SiH](C)C)OC1=N | 383 ± 3 | -13 ± 3
C=C(C)/C=N/CNC(C)=O | C.C=C(C)/C=N/CN=C=O | 390 ± 3 | +87 ± 3
CP(C)(=O)CCCCC=O | C.C=[P+]([O-])CCCCC=O | 414 ± 3 | +192 ± 3